[1,2] hydrogen shift, calculated (gas phase, electronic energies; closed-shell steps only; machine-learned potential)

(reaction energy, barrier; kcal/mol)
CC(C)(C)[C@H](Br)C[C@@H]1CO1 → CC(C)(C)[C@H](Br)C[C@@H]1[CH-][OH+]1: 70.0 ± 0.7, 76.5 ± 0.7
CCC1CC(C)=CS1 → CC[C@H]1C[C@@H](C)[C]S1: 43.3 ± 0.6, 64.1 ± 0.6
C#C[SiH](N=C)C(=O)CC → C#C/[Si]([NH+]=C)=C(\[O-])CC: 21.1 ± 0.6, 65.0 ± 0.7
CO/C([O-])=C\C=O → COC(=O)/C=[C-]/O: 42.3 ± 0.3, 76.0 ± 0.4
C#CC1=NNC(C)C1 → C#C[C-]1CC(C)N=[NH+]1: 19.9 ± 0.6, 64.4 ± 0.6
CCCC1=CN(P)O1 → CCCC1[C]N(P)O1: 30.0 ± 0.6, 62.2 ± 0.6
O/N=C1\CC=C(F)C1 → [O-]/[NH+]=C1\CC=C(F)C1: 12.6 ± 0.6, 56.8 ± 0.6
CO/C([O-])=C\C=O → COC(=O)/C=[C-]\O: 42.3 ± 0.3, 79.7 ± 0.4
C=NCC(CC)CC → C=[NH+][CH-]C(CC)CC: 28.6 ± 0.6, 71.0 ± 0.6
FC1=C(S)CO1 → FC1=[O+][CH-]C1S: 46.5 ± 0.4, 69.9 ± 0.4